Computed reactant, transition state and product (gas phase, no zero-point energy; machine-learned potential, ±3 kJ/mol)

CC1(C)C(N)=NCON1C#N → CC(C)(N=C=N)/C(N)=N\C=O

Start (Å)
C -1.66 -0.31 0.90
C -0.26 0.10 0.48
C 0.24 1.26 1.33
C -0.21 0.42 -1.01
N -0.79 1.62 -1.38
N 0.24 -0.37 -1.90
C 0.70 -1.66 -1.53
O 0.34 -2.08 -0.20
N 0.63 -1.05 0.72
C 1.97 -0.80 0.76
N 3.11 -0.60 0.84
H -1.96 -1.22 0.39
H -1.68 -0.48 1.98
H -2.36 0.48 0.65
H -0.51 2.06 1.35
H 0.38 0.92 2.36
H 1.19 1.67 0.98
H -0.63 1.84 -2.35
H -0.64 2.40 -0.77
H 0.26 -2.42 -2.16
H 1.79 -1.69 -1.63

Saddle point (Å), 165 kJ/mol above the start
C -1.67 -0.32 0.95
C -0.25 0.11 0.58
C 0.16 1.33 1.41
C -0.16 0.40 -0.93
N -0.66 1.62 -1.30
N 0.27 -0.37 -1.87
C 0.68 -1.68 -1.50
O 0.10 -2.24 -0.48
N 0.66 -0.98 0.98
C 1.87 -0.83 0.57
N 2.82 -0.92 -0.14
H -1.92 -1.24 0.44
H -1.73 -0.47 2.03
H -2.38 0.46 0.66
H -0.60 2.11 1.35
H 0.23 1.03 2.45
H 1.12 1.73 1.09
H -0.49 1.86 -2.27
H -0.62 2.38 -0.65
H 0.83 -2.37 -2.33
H 1.89 -1.54 -1.24

Product (Å), -145 kJ/mol from the start
C -1.56 -0.38 1.08
C -0.23 0.17 0.57
C 0.12 1.45 1.32
C -0.33 0.39 -0.95
N -0.71 1.63 -1.34
N -0.15 -0.51 -1.84
C -0.04 -1.87 -1.62
O -0.92 -2.59 -1.21
N 0.82 -0.81 0.88
C 1.94 -0.83 0.41
N 3.12 -0.85 0.10
H -1.78 -1.33 0.60
H -1.50 -0.51 2.15
H -2.36 0.33 0.85
H -0.69 2.17 1.27
H 0.28 1.20 2.37
H 1.04 1.91 0.93
H -0.73 1.78 -2.33
H -0.48 2.42 -0.77
H 0.91 -2.28 -1.99
H 3.40 -1.43 -0.68

Changing bonds at start, saddle and product (Å; atoms numbered as listed): C7–H21 1.09, 1.24, 3.59; O8–N9 1.42, 2.01, 3.25; N11–H21 3.00, 1.57, 1.01